[1,5] hydrogen shift, calculated barrier and reaction energy (gas phase, no zero-point energy; closed-shell steps only)

(barrier, reaction energy; kcal/mol)
CC1=C(C#N)C(C)C1>>C=C1CC(C)C1=C=N  68 ± 1  +29 ± 1
CN[C@H]1C=C(S)[C@@H]1F>>C[NH2+][C@H]1C=C([S-])[C@@H]1F  52 ± 1  +28 ± 1
CNC1=C=CC=C1>>CNC1=CC=C=C1  58 ± 2  +1 ± 2
COCCC=[SH+]>>C=[O+]CCCS  21 ± 1  +8 ± 1
Cc1c[nH]c(C)c1>>CC1=CC(C)N=C1  48 ± 1  +14 ± 1
N#CC1C=CC=C1N>>N#CC1=C(N)C=CC1  30 ± 1  -10 ± 1
NNC1(N)CC=NC=CS1>>NNC1(N)C=CN=CCS1  39 ± 1  +5 ± 1
C=CC(=O)/C(F)=C(\O)Cl>>C=C/C(O)=C(\F)C(=O)Cl  3 ± 1  -8 ± 1
C/C(Cl)=C(\C(F)=S)C(C)CN>>C=C(Cl)/C(=C(/F)S)C(C)CN  32 ± 1  +10 ± 1
CC(C)=C1C=COCC1>>C=C(C)C1=CCOCC1  83 ± 1  +5 ± 1
Cl/C=C/C12C=C(CC1)N=NC2>>Cl/C=C/C12C=NN=C(CC1)C2  59 ± 2  -32 ± 1
C=C=C=C1OC(C)=C1C=O>>C=C=C=C1OC(=C)/C1=C\O  35 ± 1  +6 ± 1
CC1=NC(=N)NCC1>>CC1=CCNC(N)=N1  76 ± 1  0 ± 1
CN1CN=NC1=O>>Cn1cnnc1O  103 ± 1  -10 ± 1
C=C/N=C(/F)CCNC>>C/C=N\C(F)=C\CNC  43 ± 1  +7 ± 1